Lowest calculated barriers found (electronic energies, gas phase; ±2 kJ/mol)

**C=C(CC)C(=O)NS**

| product | barrier (kJ/mol) | reaction energy (kJ/mol) | kind |
|---|---|---|---|
| C=C(CC)/C(O)=[NH+]/[S-] | 45 | 19 | [1,4] hydrogen shift |
| C=C(CC)/C(O)=N\S | 183 | 40 | [1,3] hydrogen shift |
| C/C=C1/CC1(O)NS | 298 | 183 |  |
| CCC1CN(S)C1=O | 301 | 12 |  |